Isomers, calculated energies in kcal/mol (electronic energies, gas phase; best shapes found)

C[C@H]1O[C@@H](F)[C@](C)(N)/C1=C\O  0.0
C[C@H](N)[C@H](F)O[C@@H]1C/C1=C/O  38.7 ± 0.8
C[C@H](C#CO)O[C@@H](F)[C@H](C)N  39.6 ± 0.8

---

O=C(O)C1CCC=CO1  0.0
O=C[C@H]1CC[C@@H]1C(=O)O  6.1 ± 0.4
C=CC(/C=C\O)C(=O)O  11.9 ± 0.4
O=C(O)C1CC/C1=C\O  15.1 ± 0.4
OC1(O)OC=C2CCC21  36.1 ± 0.4
OC1=C2CC[C@@H]2[C@H](O)O1  40.6 ± 0.4

---

CCO/N=C/[C@]1(Cl)O[C@@H]1C=N  0.0
CCON=C=C(Cl)O/C=C\N  18.6 ± 0.8
CCON(C#CCl)C(N)C=O  23.2 ± 0.8
CCO/N=C\C(Cl)=[O+]/[CH-]C=N  29.4 ± 2.2

---

F/C=C/CCC(F)(F)F  0.0
F[C@H]1CC[C@@H]1C(F)(F)F  0.8 ± 0.6
C=CC(CF)C(F)(F)F  3.5 ± 0.6
FC(F)=CCCC(F)F  9.8 ± 0.6
FCCC(F)C=C(F)F  17.4 ± 0.6

---

Cc1ccc([C@H]2CC[C@H]2C#N)cc1  0.0
CC1=CC2N=C=CCC/C=C\2C=C1  43.5 ± 0.9
CC1=CC2N=C=CCC/C=C/2C=C1  54.6 ± 0.9

---

CCC(C=S)CN  0.0
NCCCCC=S  1.5 ± 0.5
NC[C@H]1CC[C@@H]1S  3.5 ± 0.5